Calculated reactions (gas phase, electronic energies; relative to separate molecules; closed-shell steps only)

BOC.N=C/C=C\ON
* COBC(C=N)CON, activation energy 77 ± 3 kJ/mol  (addition)
* BO[C@H](ON)[C@@H](C)C=N, activation energy 304 ± 3 kJ/mol


C=C(C=S)CN.FC(F)=S
* NCC1=CSSC(F)(F)C1, activation energy 56 ± 3 kJ/mol  ([4+2] cycloaddition)
* N/C=C(/C=S)CSC(F)F, activation energy 103 ± 3 kJ/mol  (addition)
* N/C=C(/C=S)CC(F)(F)S, activation energy 105 ± 3 kJ/mol  (addition)


C[C@]12C[C@H]1[C@H]2N.O=CC(O)CF
* C[C@]12C[C@H]1[C@H]2N[C@@H](O)[C@H](O)CF, activation energy 77 ± 4 kJ/mol  (addition)
* C[C@]12C[C@H]1[C@H]2N[C@H](O)[C@H](O)CF, activation energy 102 ± 4 kJ/mol  (addition)
* C[C@]12C[C@H]1[C@H]2NC=O.OCCF, activation energy 248 ± 4 kJ/mol


O/N=C(/S)COc1ccccc1
* ONC(=S)COc1ccccc1, activation energy 144 ± 4 kJ/mol  ([1,3] hydrogen shift)
* ON1SC1COc1ccccc1, activation energy 245 ± 9 kJ/mol
* O=NC(S)COc1ccccc1, activation energy 328 ± 4 kJ/mol  ([1,3] hydrogen shift)
* ON(S)[C]COc1ccccc1, activation energy 351 ± 4 kJ/mol  ([1,2] shift of a group)


C#CC1=NCSC1
* C#CC1(N=C)CS1, activation energy 207 ± 2 kJ/mol  ([1,3] shift of a group)
* C#C/C(=C/S)N=C, activation energy 281 ± 2 kJ/mol
* C#CC(C=S)N=C, activation energy 283 ± 2 kJ/mol
* C#C[C-]1CSC=[NH+]1, activation energy 283 ± 2 kJ/mol  ([1,2] hydrogen shift)
* C=C=C1CSC=N1, activation energy 343 ± 2 kJ/mol  ([1,5] hydrogen shift)


OC/C(C[SiH3])=N\O
* C=O.N#CC[SiH3].O, activation energy 206 ± 2 kJ/mol
* C=C(C[SiH3])N=O.O, activation energy 210 ± 2 kJ/mol  (loss of water)
* OC/C(=C/[SiH3])NO, activation energy 260 ± 2 kJ/mol  ([1,3] hydrogen shift)
* C/C(CO[SiH3])=N/O, activation energy 261 ± 2 kJ/mol
* OCC1C[SiH2]N1O, activation energy 306 ± 2 kJ/mol
* O=NC(CO)C[SiH3], activation energy 341 ± 2 kJ/mol  ([1,3] hydrogen shift)
* C=O.O/N=C/C[SiH3], activation energy 407 ± 2 kJ/mol  (loss of formaldehyde)


CC1OCC(=N)O1
* C=COCC(=N)O, activation energy 276 ± 2 kJ/mol
* CC=O.O=C1CN1, activation energy 277 ± 2 kJ/mol  (loss of acetaldehyde)
* CC(O)OCC#N, activation energy 293 ± 2 kJ/mol
* C=O.CC=O.[C-]#[NH+], activation energy 305 ± 2 kJ/mol
* C=COC(=N)CO, activation energy 317 ± 2 kJ/mol
* CC(=O)OC[C]N, activation energy 374 ± 2 kJ/mol
* COC(C)OC#N, activation energy 439 ± 2 kJ/mol


O=[N+]([O-])C/C(=N\O)c1ccccc1
* [O-]/[N+](O)=C\C(=N/O)c1ccccc1, activation energy 258 ± 4 kJ/mol  ([1,3] hydrogen shift)
* O=NOC/C(=N\O)c1ccccc1, activation energy 268 ± 4 kJ/mol  ([1,2] shift of a group)


CNC1NC2=C1CC2=S
* CN/C=C1\CC(=S)C1=N, activation energy 23 ± 3 kJ/mol  (ring opening)


COC/C(COc1ccccc1)=N\O
* COC/C(COc1ccccc1)=[NH+]\[O-], activation energy 237 ± 4 kJ/mol  ([1,2] hydrogen shift)


CCOC(O)(S)CF
* CCOC(=O)CF.S, activation energy 148 ± 2 kJ/mol  (loss of hydrogen sulfide)
* CCO.OC(=S)CF, activation energy 156 ± 2 kJ/mol  (loss of ethanol)
* CCOC(=S)CF.O, activation energy 172 ± 2 kJ/mol  (loss of water)
* CCO.O=C(S)CF, activation energy 194 ± 2 kJ/mol  (loss of ethanol)
* CCO/C(O)=C\F.S, activation energy 231 ± 2 kJ/mol  (loss of hydrogen sulfide)
* C=C.OC(O)(S)CF, activation energy 288 ± 2 kJ/mol  (loss of ethylene)


C/C=C1/N=CS1.NO[C@H]1N[C@H]1F
* C/C=C(S)/N=C\NO[C@H]1N[C@H]1F, activation energy 151 ± 4 kJ/mol
* C[C@@H](C1=NCS1)N1[C@@H](F)[C@H]1ON, activation energy 215 ± 4 kJ/mol  (addition)
* CCC1=N[C@H](N2[C@@H](F)[C@H]2ON)S1, activation energy 234 ± 4 kJ/mol  (addition)